Easiest reactions found, calculated (gas phase, electronic energies; reactants and products apart; closed-shell steps only; ±2 kJ/mol)

reaction, reaction energy, barrier (kJ/mol)
CC#COOC.CC1=C2CC12N>>COC1(C(C)=C=O)CC(N)=C1C,-650,11
CC(=O)C1(NN)CC1>>CC(=O)C(=N)CCN,-130,240
CC(=O)C1(NN)CC1>>C=C(O)C1(NN)CC1,56,301
CC(=O)C1(NN)CC1>>C=C(C)C(C)=O.N=N,48,309